Calculated reaction path (gas phase, no zero-point energy; from a machine-learned potential, ±0.8 kcal/mol)

O=CN(C(=O)O)c1ccncc1 → O/C=N/c1ccncc1.O=C=O (loss of carbon dioxide)

Reactant (Å):
O 3.353 0.288 -0.176
C 2.103 0.584 -0.465
O 1.765 1.453 -1.211
N 1.122 -0.234 0.199
C 1.441 -1.255 1.062
O 2.570 -1.567 1.392
C -0.262 0.036 -0.035
C -1.116 0.221 1.042
C -2.466 0.429 0.781
N -2.983 0.484 -0.445
C -2.137 0.320 -1.466
C -0.777 0.087 -1.323
H 3.377 -0.455 0.472
H 0.559 -1.788 1.428
H -0.745 0.219 2.057
H -3.159 0.569 1.601
H -2.572 0.372 -2.456
H -0.140 -0.035 -2.184

Transition state (Å), 11.5 kcal/mol above it:
O 3.385 0.320 -0.193
C 2.291 0.703 -0.588
O 1.779 1.496 -1.307
N 1.089 -0.257 0.191
C 1.425 -1.200 1.013
O 2.647 -1.487 1.310
C -0.288 0.010 -0.025
C -1.148 0.207 1.048
C -2.492 0.445 0.776
N -2.998 0.514 -0.454
C -2.147 0.343 -1.470
C -0.790 0.091 -1.317
H 3.208 -0.821 0.776
H 0.663 -1.808 1.491
H -0.784 0.197 2.065
H -3.188 0.596 1.591
H -2.572 0.410 -2.462
H -0.144 -0.031 -2.172

Product (Å), at -1.9 kcal/mol:
O 3.795 0.614 -0.414
C 2.987 1.216 -1.000
O 2.223 1.839 -1.602
N 0.976 -0.336 0.234
C 1.316 -1.245 1.050
O 2.588 -1.520 1.329
C -0.397 -0.093 0.053
C -1.274 0.107 1.116
C -2.610 0.370 0.837
N -3.116 0.449 -0.394
C -2.256 0.270 -1.404
C -0.905 0.009 -1.239
H 3.141 -0.902 0.827
H 0.626 -1.894 1.586
H -0.922 0.084 2.138
H -3.308 0.530 1.648
H -2.674 0.342 -2.400
H -0.253 -0.115 -2.091

Bond lengths, start to saddle to product (Å; atoms in order): O1–H13 0.99, 1.51, 2.07; C2–N4 1.44, 1.72, 2.82; O6–H13 1.65, 1.02, 0.97